Computed reactions, easiest found (electronic energies, gas phase; products apart; closed-shell steps only; from a machine-learned potential)

reaction, barrier, reaction energy (kJ/mol)
NO/C=C1/CCC(N)=N1>>N=C1CC/C(=C/ON)N1  225 ± 3  2 ± 3
NO/C=C1/CCC(N)=N1>>[NH-]OCC1=[N+]=C(N)CC1  280 ± 9  177 ± 9
NO/C=C1/CCC(N)=N1>>N.NC1=NC(=C=O)CC1  316 ± 3  -108 ± 3
NO/C=C1/CCC(N)=N1>>NOCC1=N[C@]2(N)C[C@H]12  413 ± 3  219 ± 3
O[C@]1(F)CC[C@]1(Cl)CCl>>F.O=C1CCC1(Cl)CCl  194 ± 3  37 ± 3
O[C@]1(F)CC[C@]1(Cl)CCl>>OC1(F)CCCC1(Cl)Cl  258 ± 3  -70 ± 3
O[C@]1(F)CC[C@]1(Cl)CCl>>F.OC1=CCC1(Cl)CCl  272 ± 3  90 ± 3
O[C@]1(F)CC[C@]1(Cl)CCl>>Cl.OC1(F)CC/C1=C\Cl  275 ± 3  89 ± 3
O[C@]1(F)CC[C@]1(Cl)CCl>>Cl.OC1(F)CC=C1CCl  281 ± 3  94 ± 3
O[C@]1(F)CC[C@]1(Cl)CCl>>OC1(F)CCC(Cl)(Cl)C1  301 ± 3  -73 ± 3
O[C@]1(F)CC[C@]1(Cl)CCl>>O=C(F)CCC(Cl)CCl  313 ± 3  -90 ± 3
O[C@]1(F)CC[C@]1(Cl)CCl>>CCC(Cl)(CCl)C(=O)F  326 ± 3  -74 ± 3